[1,2] hydrogen shift, calculated barrier and reaction energy (gas phase, electronic energies; closed-shell steps only; machine-learned potential)

barrier, reaction energy in kJ/mol
C=CCC([O-])C(C)=O → C=CC/C(O)=C(/C)[O-]: 188 ± 2, 16 ± 1
C=CCC([O-])c1ccncc1 → C=CCC(O)=C1C=C[N-]C=C1: 214 ± 3, 35 ± 3
C=CCC([O-])C#N → C=CC[C-](O)C#N: 215 ± 2, 79 ± 2
C=CC(=C)CC([O-])C#CC → C=CC(=C)CC(O)=C=[C-]C: 221 ± 2, 61 ± 2
C=C(CC([O-])CN)c1ccncc1 → C=C(C[C-](O)CN)c1ccncc1: 269 ± 4, 147 ± 4
C[C@H]1NCC(Br)=C[C@H]1F → C[C@H]1[NH2+]C=C(Br)[CH-][C@H]1F: 307 ± 3, 174 ± 3